Calculated reactions (gas phase, no zero-point energy; from a machine-learned potential, ±0.6 kcal/mol)

CS/C(C#[C:2]O)=N/C=[CH2:1] → CSC1=C=[C:2](O)[CH2:1]C=N1 (ring closure (ring of 6)): formed C1-C2; activation energy 26.1 kcal/mol